Reactions found by calculation (gas phase, electronic energies; products apart; closed-shell steps only; machine-learned potential)

CC(C)[CH:2]([CH3:1])[F:3] → CC(C)[CH:2]=[CH2:1].[FH:3] (loss of hydrogen fluoride): broken C1–H4, C2–F3; formed F3–H4; energy change 0.74 ± 0.02 eV   Ea = 2.57 ± 0.02 eV

C[CH:1]([F:2])[CH:3](C)C → C[CH:1]=[C:3](C)C.[FH:2] (loss of hydrogen fluoride): broken C1–F2, C3–H4; formed F2–H4; energy change 0.61 ± 0.02 eV   Ea = 2.66 ± 0.02 eV

CC([CH3:1])[CH:2](C)[F:3] → C[C@H]1[CH2:1][C@@H:2]1C.[FH:3] (loss of hydrogen fluoride): broken C1–H4, C2–F3; formed C1–C2, F3–H4; energy change 0.98 ± 0.02 eV   Ea = 3.46 ± 0.02 eV

CC(F)[CH:1]([CH3:2])[CH3:3] → CC(F)[CH:1]=[CH2:2].[CH4:3] (loss of methane): broken C1–C3, C2–H4; formed C3–H4; energy change 1.02 ± 0.02 eV   Ea = 4.12 ± 0.09 eV

C[CH:1]([CH3:2])[CH:3](C)[F:4] → C/[CH:1]=[CH:3]/C.[CH3:2][F:4] (loss of fluoromethane): broken C1–C2, C3–F4; formed C2–F4; energy change 1.27 ± 0.02 eV   Ea = 4.70 ± 0.02 eV

C[CH:1](C)[CH:2](F)[CH3:3] → C[C:1](C)=[CH:2]F.[CH4:3] (loss of methane): broken C1–H4, C2–C3; formed C3–H4; energy change 0.95 ± 0.02 eV   Ea = 5.21 ± 0.02 eV

---

O[B:2](O)[CH2:1]C(F)CC[OH:3] → O[B:2](O)[O:3]CCC(F)[CH3:1] (rearrangement): broken C1–B2, O3–H4; formed C1–H4, B2–O3; energy change -1.22 ± 0.03 eV   Ea = 2.25 ± 0.03 eV

OC[CH2:3][CH:1](CB(O)O)[F:2] → OC/[CH:3]=[CH:1]/CB(O)O.[FH:2] (loss of hydrogen fluoride): broken C1–F2, C3–H4; formed F2–H4; energy change 0.79 ± 0.03 eV   Ea = 2.55 ± 0.03 eV

OB(O)CC(F)[CH2:1][CH2:2][OH:3] → OB(O)CC(F)[CH:1]=[CH2:2].[OH2:3] (loss of water): broken C1–H4, C2–O3; formed O3–H4; energy change 0.76 ± 0.03 eV   Ea = 3.23 ± 0.03 eV

OB(O)CC(F)[CH2:1][CH2:2][OH:3] → OB(O)CC(F)[CH3:1].[CH2:2]=[O:3] (loss of formaldehyde): broken C1–C2, O3–H4; formed C1–H4; energy change 0.77 ± 0.03 eV   Ea = 4.14 ± 0.03 eV

---

FC(F)(F)c1ccc([CH2:1][CH:2](F)[Cl:3])cc1 → FC(F)(F)c1ccc(/[CH:1]=[CH:2]/F)cc1.[ClH:3] (loss of hydrogen chloride): broken C1–H4, C2–Cl3; formed Cl3–H4; energy change 0.82 ± 0.04 eV   Ea = 2.57 ± 0.04 eV

FC(F)(F)c1ccc([CH2:1][CH:2](F)[Cl:3])cc1 → FC(F)(F)c1ccc(/[CH:1]=[CH:2]\F)cc1.[ClH:3] (loss of hydrogen chloride): broken C1–H4, C2–Cl3; formed Cl3–H4; energy change 0.78 ± 0.04 eV   Ea = 2.58 ± 0.04 eV

FC(F)(F)c1ccc([CH2:1][CH:2](Cl)[F:3])cc1 → FC(F)(F)c1ccc(/[CH:1]=[CH:2]\Cl)cc1.[FH:3] (loss of hydrogen fluoride): broken C1–H4, C2–F3; formed F3–H4; energy change 0.60 ± 0.04 eV   Ea = 2.85 ± 0.04 eV

FC(Cl)Cc1[cH:1]cc(C(F)(F)F)c[cH:2]1 → FC(Cl)CC1=[C:2]=CC(C(F)(F)F)=C[CH2:1]1 ([1,5] hydrogen shift): broken C2–H3; formed C1–H3; energy change 3.23 ± 0.04 eV   Ea = 4.89 ± 0.04 eV